Computed reactions, easiest found (gas phase, electronic energies; products apart; closed-shell steps only)

C=C=C=C(O)CSC
* CC#CC(=O)CSC, barrier 183 ± 2 kJ/mol   ΔE = -78 ± 2 kJ/mol
* C=C=CC(=O)CSC, barrier 186 ± 2 kJ/mol   ΔE = -85 ± 2 kJ/mol
* CC#C/C(O)=C/SC, barrier 225 ± 2 kJ/mol   ΔE = -56 ± 2 kJ/mol
* C#CC#CCSC.O, barrier 293 ± 2 kJ/mol   ΔE = 82 ± 2 kJ/mol
* C=C=C=C=CSC.O, barrier 346 ± 2 kJ/mol   ΔE = 91 ± 3 kJ/mol
* C=C=C=C=O.CSC, barrier 369 ± 2 kJ/mol   ΔE = 65 ± 2 kJ/mol

CBC(=O)C1=CCOC1
* C[BH-](C#[O+])C1=CCOC1, barrier 76 ± 3 kJ/mol   ΔE = -51 ± 3 kJ/mol
* CB1OC1C1=CCOC1, barrier 166 ± 3 kJ/mol   ΔE = -80 ± 3 kJ/mol
* C=C(CC=O)C(=O)BC, barrier 224 ± 3 kJ/mol   ΔE = -16 ± 3 kJ/mol
* C=CC(C=O)C(=O)BC, barrier 283 ± 9 kJ/mol   ΔE = 15 ± 3 kJ/mol

C=C(O)[C@H](NC)[C@H](C)SOC
* CN[C@@H](C(C)=O)[C@H](C)SOC, barrier 254 ± 3 kJ/mol   ΔE = -54 ± 3 kJ/mol
* C#C[C@H](NC)[C@H](C)SOC.O, barrier 367 ± 3 kJ/mol   ΔE = 125 ± 3 kJ/mol
* C=C=O.CNCC(C)SOC, barrier 390 ± 3 kJ/mol   ΔE = 69 ± 3 kJ/mol
* C=C(O)/C=N/C.CCSOC, barrier 427 ± 3 kJ/mol   ΔE = 37 ± 3 kJ/mol